Isomers by computed energy, kcal/mol (gas phase, no zero-point energy; best shapes found; ±0.6 kcal/mol)

isomer,energy
CCC(=C=CO)C#N,0.0
CCC(=C=C=O)C=N,6.1
CCC(C#N)C#CO,10.3
CCC1(C=C=O)C=N1,18.8
[C-]#[N+]C(C#CO)CC,32.4
CCC1(C#CO)C=N1,49.5